Calculated reactions (gas phase, electronic energies; relative to separate molecules; closed-shell steps only; machine-learned potential)

# C#CCC(CO)CC(=O)O
* C=C1CC(CC(=O)O)CO1, barrier 2.62 ± 0.02 eV
* OCC1C=C=CC(O)(O)C1, barrier 3.03 ± 0.02 eV
* O=C(O)CC1CC=COC1, barrier 3.49 ± 0.02 eV

# CC(=O)OC(CO)COC(F)(F)F
* C[C@]1(O)OC[C@H](COC(F)(F)F)O1, barrier 1.92 ± 0.04 eV
* CC(=O)O.OC/C=C\OC(F)(F)F, barrier 2.58 ± 0.04 eV
* CC(=O)O.O/C=C/COC(F)(F)F, barrier 2.90 ± 0.04 eV
* CC(=O)OC(CO)CF.O=C(F)F, barrier 3.10 ± 0.04 eV
* C=C(COC(F)(F)F)OC(C)=O.O, barrier 3.17 ± 0.04 eV
* C=C(O)OC(CO)COC(F)(F)F, barrier 3.34 ± 0.04 eV
* C=O.CC(=O)OCCOC(F)(F)F, barrier 4.34 ± 0.04 eV

# C#CN(N)C=C.CC(=O)N1SS1
* C=CN(N)/C=C/OC(=C)N1SS1, barrier 2.20 ± 0.04 eV

# C#CC(S)C=N.CC(O)NNP
* C=C(PNN[C@H](C)O)[C@@H](S)C=N, barrier 1.55 ± 0.04 eV

# C#CC(CO)CF
* C=C=CCF.C=O, barrier 2.00 ± 0.02 eV
* C#CC(=C)CO.F, barrier 2.72 ± 0.02 eV
* C#CC(=C)CF.O, barrier 2.89 ± 0.02 eV
* OCC1C/C1=C\F, barrier 3.31 ± 0.02 eV
* C=C1OCC1CF, barrier 3.41 ± 0.02 eV
* C#CCC(F)CO, barrier 3.97 ± 0.02 eV

# OCC(Cc1ccncc1)C1CC1
* C/C=C/C(CO)Cc1ccncc1, barrier 3.21 ± 0.10 eV
* C1=C[C@H]2C[C@H](C3CC3)CO[C@@H]2C=N1, barrier 3.94 ± 0.04 eV

# CN[C@](O)([C@H](C)Cl)[C@H](C)Br
* CN.C[C@H](Cl)C(=O)[C@H](C)Br, barrier 1.90 ± 0.03 eV
* C/N=C(/[C@H](C)Cl)[C@H](C)Br.O, barrier 2.20 ± 0.03 eV
* CN/C(=C(/C)Br)C(C)Cl.O, barrier 2.43 ± 0.03 eV
* C=C[C@@](O)(NC)[C@H](C)Br.Cl, barrier 2.54 ± 0.03 eV
* C[NH2+][C@@](O)([C-](C)Br)[C@H](C)Cl, barrier 3.04 ± 0.03 eV
* CCBr.CNC(=O)C(C)Cl, barrier 3.12 ± 0.03 eV
* CCCl.CNC(=O)C(C)Br, barrier 3.29 ± 0.03 eV

# CCO/C=C(\C=O)CC
* C=C.CCC(C=O)C=O, barrier 2.34 ± 0.02 eV
* CC.CCC(=C=O)C=O, barrier 2.99 ± 0.02 eV
* CCC(C=O)(C=O)CC, barrier 3.08 ± 0.02 eV